Calculated reactions, lowest barriers found (gas phase, no zero-point energy; closed-shell steps only; ±1 kcal/mol)

C=C[C@@H]1NC(=O)[C@@H]1c1ccc(N)cc1
- C=C[C@@H]1NC(=O)[C@@H]1C1=CCC(=N)C=C1: activation energy 89.7 kcal/mol   reaction energy 26.8 kcal/mol
- C=CC(Cc1ccc(N)cc1)N=C=O: activation energy 96.8 kcal/mol   reaction energy -6.8 kcal/mol